Calculated relative energies of isomers, eV (electronic energies, gas phase; best shapes found; ±0.03 eV)

CCC1=C(C)C(C)(F)S1 < CCC(=S)/C(C)=C(/C)F < C/C=C(S)/C(C)=C(/C)F
0.00, 0.03, 0.16

C[C@@H]1C[C@H](C)[C@](C)(Cl)C1 < C=CCC(C)C(C)(C)Cl < C=CC[C@@H](C)C[C@@H](C)Cl
0.00, 0.81, 0.89